Calculated reaction path (gas phase, no zero-point energy; machine-learned potential, ±1.2 kcal/mol)

C=C=C1OC1C(=C)C → C=C(C)C1C(=C)C1=O ([1,3] shift of a group)

16
reactant, positions in Å
C -0.4 -0.7 3.5
C -0.7 -0.4 2.3
C -0.9 -0.1 1.0
O -1.6 0.9 0.3
C -0.8 -0.2 -0.4
C 0.4 0.3 -1.2
C 1.3 1.1 -0.6
C 0.5 -0.3 -2.6
H -1.0 -1.4 4.0
H 0.5 -0.3 4.0
H -1.4 -0.9 -0.9
H 1.1 1.5 0.4
H 2.1 1.5 -1.2
H -0.3 0.0 -3.2
H 0.5 -1.4 -2.5
H 1.4 0.1 -3.0

16
transition state, 20.3 kcal/mol above the reactant
C -1.3 -1.7 2.5
C -1.3 -1.5 1.2
C -1.3 -1.0 -0.1
O -2.3 -0.8 -0.9
C -0.2 -0.6 -0.9
C 0.5 0.6 -0.7
C 0.2 1.5 0.3
C 1.7 0.9 -1.6
H -1.0 -2.7 2.8
H -1.5 -1.0 3.2
H -0.1 -1.1 -1.8
H 0.8 2.4 0.5
H -0.7 1.3 0.9
H 1.4 0.9 -2.6
H 2.2 1.9 -1.3
H 2.5 0.1 -1.5

16
product, -16.3 kcal/mol relative to the reactant
C -0.2 -2.2 1.4
C -0.8 -1.4 0.5
C -1.9 -0.6 -0.0
O -3.0 -0.3 -0.0
C -0.5 -0.4 -0.7
C 0.2 0.8 -0.5
C -0.4 2.0 -0.3
C 1.7 0.7 -0.4
H 0.8 -2.4 1.3
H -0.8 -2.7 2.2
H -0.4 -0.9 -1.6
H 0.1 2.9 -0.1
H -1.5 2.0 -0.3
H 2.1 0.3 -1.4
H 2.2 1.7 -0.3
H 2.0 0.0 0.4

Changing bonds at start, saddle and product (Å; atoms numbered as listed): O4–C5 1.49, 2.10, 2.58; C2–C5 2.67, 2.49, 1.53